[1,3] hydrogen shift, calculated barrier (gas phase, electronic energies; closed-shell steps only; ±0.5 kcal/mol)

(barrier; kcal/mol)
CC/C=C/C(=N)N>>CCC=C=C([NH-])[NH3+]  84.9
NC1=CCN1>>[NH-]C1=CC[NH2+]1  64.1
CC[C@@H]1N[C@]1([SiH2]F)C(=O)F>>CC[C@@H]1[NH2+][C@]1([SiH-]F)C(=O)F  55.9
C=C1C=C(Cl)C(F)CN1>>CC1=NCC(F)C(Cl)=C1  63.3
CCC1=NOCO1>>C/C=C1/NOCO1  75.3
CC1(C)OC=C(S)CS1>>CC1(C)OC=C([SH2+])[CH-]S1  82.8
C=CC(C=C)CCCC>>C=C/C(=C\C)CCCC  83.8
C=C(F)NO>>C/C(F)=N/O  54.2
CC(C)C(C)CC=S>>CC(C)C(C)/C=C\S  62.4
CC(Cl)O/C(F)=C/C=S>>CC(Cl)OC(F)=C=CS  64.1